Isomers by computed energy, kcal/mol (electronic energies, gas phase; best shapes found; ±0.6 kcal/mol)

| isomer | energy |
|---|---|
| CC(=O)CC(=O)CC(=O)Cc1ccccc1 | 0.0 |
| CC(=O)C[C@]1(O)CC(=O)C=C2C=CC=C[C@H]21 | 15.7 |
| CC(=O)CC(=O)CC(=O)/C=C1/C=CC=CC1 | 26.0 |

| isomer | energy |
|---|---|
| C=C/C(O)=C(\C)CC(S)C[SiH3] | 0.0 |
| C=C(CC(S)C[SiH3])/C(O)=C\C | 3.8 |
| C/C=C(/O)[C@]1(C)C[C@]1(S)C[SiH3] | 7.0 |
| C[C@]1(C[C@@H](S)C[SiH3])CC=C1O | 9.4 |

| isomer | energy |
|---|---|
| CCC(=N)C#C/C=N\C | 0.0 |
| CCC(=N)C=C=C=NC | 4.5 |
| C/N=C/C#CC1(N)CC1 | 13.1 |
| CCC(N)=C=C=C=NC | 16.7 |
| CCC([NH-])=C=CC#[N+]C | 41.1 |

| isomer | energy |
|---|---|
| C=CC1=NCC(O)C1=O | 0.0 |
| C=C=C1NCC(O)C1=O | 20.3 |
| C=CC(=C=O)NCC=O | 27.5 |
| C#CC1=C(O)C(O)CN1 | 31.5 |
| C=C=C(N=C)C(=O)CO | 35.1 |
| C=C=C([C]O)NCC=O | 81.9 |